[1,4] hydrogen shift, calculated barrier and reaction energy (gas phase, electronic energies; closed-shell steps only; machine-learned potential)

barrier, reaction energy in kcal/mol
NC#C/C(C#CCl)=C(\S)Br>>[NH2+]=C=C/C(C#CCl)=C(\[S-])Br  18.9 ± 0.7  9.0 ± 0.7
C=NC/C(CC)=N/SC>>C=NCC(=C\C)/N=[SH]\C  54.7 ± 0.6  42.6 ± 0.6
C=NN(C)BOC>>C[N-]/[N+](C)=B/OC  62.0 ± 0.5  61.2 ± 0.5
N#CCC=[OH+]>>[NH+]#CC[C]O  75.5 ± 0.4  44.5 ± 0.4
C=C(N)SN>>CC(N)=S=N  40.5 ± 0.4  15.6 ± 0.4
C=C=C(OC)N(C)C[SiH2]C>>C=C[C-](OC)[N+](=C)C[SiH2]C  35.9 ± 0.7  8.8 ± 0.7